Isomers, calculated energies in kcal/mol (gas phase, no zero-point energy; best shapes found; ±0.6 kcal/mol)

C=CN(C=O)/C(CC)=C(\C)Cl  0.0
C=CN1C(CC)=C(Cl)CC1O  3.6
C/C=N/C(CC)=C(/Cl)CC=O  8.5
C=C/N=C(\CC)C(Cl)CC=O  9.7
C=CN/C(CC)=C(/Cl)CC=O  12.2

CC/N=C(\S)CC=O  0.0
C/C=N\C(=S)CCO  3.8
C=C/N=C(\S)CCO  8.1
C/C=N\[C@]1(S)C[C@@H]1O  22.6
C[CH-]/[NH+]=C(\S)CC=O  31.7

O=C=C=CC/C=C/Cl  0.0
C#CC(=O)C(Cl)C=C  1.8
C=CC1C(=O)/C1=C/Cl  14.1
C=CC1(Cl)C(=C)C1=O  16.9
Cl[C@H]1C2=C=C[C@H]1CO2  60.9
Cl[C@H]1C2=C=C[C@@H]1CO2  65.3

O=C(F)C/C=C\CCO  0.0
C=C(F)OC1CCCO1  14.1
C=C(F)O/C=C\CCO  31.8
C=C(F)OCC1CCO1  39.8